Calculated reactions and barriers (electronic energies, gas phase; reactants and products apart; closed-shell steps only; from a machine-learned potential)

C(C1=[CH:5]CC1)#[CH:4].O=C[C:1]1=[P:3]23C=C[C:2]12S3>>O=C[C@@:1]12[C@:2]3(C=C[P:3]1S3)[CH:4]=C=C1CC[C@H:5]12
broken C2-P3; formed C1-C5, C2-C4
Ea = 4 ± 1 kcal/mol   reaction energy -72 ± 1 kcal/mol

CCOC(CO)C[O:1][CH2:2][NH2:3]>>CCOC(CO)C[OH:1].[CH2:2]=[NH:3]
broken O1-C2, N3-H4; formed O1-H4
Ea = 61 ± 1 kcal/mol   reaction energy 16 ± 1 kcal/mol

NCOCC(CO)[O:3][CH2:2][CH3:1]>>NCOCC(CO)[OH:3].[CH2:1]=[CH2:2]
broken C1-H4, C2-O3; formed O3-H4
Ea = 74 ± 1 kcal/mol   reaction energy 17 ± 1 kcal/mol

CCO[CH:1](COCN)[CH2:2][OH:3]>>CCO[C:1](COCN)=[CH2:2].[OH2:3]
broken C1-H4, C2-O3; formed O3-H4
Ea = 78 ± 1 kcal/mol   reaction energy 12 ± 1 kcal/mol

C[CH2:1][O:2][CH:3](CO)COCN>>C[CH:1]=[O:2].NCOC[CH2:3]CO
broken C1-H4, O2-C3; formed C3-H4
Ea = 90 ± 2 kcal/mol   reaction energy 4 ± 1 kcal/mol

CCO[CH:1](COCN)[CH2:2][OH:3]>>CCO[CH2:1]COCN.[CH2:2]=[O:3]
broken C1-C2, O3-H4; formed C1-H4
Ea = 95 ± 1 kcal/mol   reaction energy 21 ± 1 kcal/mol